Partners for COCOCC(F)(F)F: lowest computed barriers found (gas phase, no zero-point energy; reactants and products apart; closed-shell steps only; machine-learned potential)

| partner | products | barrier (kcal/mol) | reaction energy (kcal/mol) |
|---|---|---|---|
| water | CO.OCOCC(F)(F)F | 68.8 ± 0.7 | 4.4 ± 0.7 |
| phosphaethene | COCCPOCC(F)(F)F | 52.8 ± 0.8 | -36.3 ± 0.8 |
| methanethiol | COCSC.OCC(F)(F)F | 51.8 ± 0.8 | -3.5 ± 0.8 |
| dimethylamine | CN(C)CC(F)(F)F.COCO | 69.8 ± 0.9 | -6.1 ± 0.8 |
| cyclopentadiene | CO[C@@H](OCC(F)(F)F)[C@H]1C=CCC1 | 55.1 ± 2.2 | -20.7 ± 1.0 |
| isoprene | CC(C)=CCCOCOCC(F)(F)F | 57.5 ± 2.2 | -22.7 ± 1.0 |
| hydrogen cyanide | CO.N#CCOCC(F)(F)F | 64.0 ± 0.8 | -2.4 ± 0.8 |